Hydrogen transfer between molecules, calculated (electronic energies, gas phase; relative to separate molecules; products in contact; from a machine-learned potential)

(reaction energy, barrier; kJ/mol)
COC(F)=C=S.SC1=C(Cl)OC1>>CO/C(F)=C\[S-].S=C1C[O+]=C1Cl  -46 ± 9  63 ± 9
CN(C)/C=C/CCl.O=[O+][O-]>>C[N+](C)=C=CCCl.[O-]OO  +87 ± 9  99 ± 9
CC1(F)CNC1.S=C1CC=NP1>>CC1(F)C[NH2+]C1.[S-]c1ccn[pH]1  -34 ± 4  27 ± 4
COC(N)=S.NC1=CON1>>COC(=N)[S-].NC1=[NH+]OC1  +41 ± 3  105 ± 3
CN(C)/C=C/CCl.O=[O+][O-]>>C[N+](C)=C/C=C\Cl.[O-]OO  -4 ± 9  70 ± 9
COC1=CNS1.O=C1NNC(=S)O1>>COC1=[S+]NC1.[O-]c1n[nH]c(=S)o1  +55 ± 4  77 ± 4
COC(F)=C=S.SC1=C(Cl)OC1>>COC(F)C#[S+].[S-]C1=C(Cl)OC1  +54 ± 9  85 ± 9
CC1C(O)=C1S.CN(CS)SN>>CN(C[S-])SN.C[C@H]1C(=[OH+])[C@H]1S  +107 ± 9  121 ± 9